Calculated reaction energies (gas phase, electronic energies; relative to separate molecules; products apart, ions in contact; closed-shell steps only)

reaction, reaction energy (kcal/mol)
C=CSCBr.CC(C)(Br)CO>>CC(OCC(C)(C)Br)SCBr,-18.9 ± 0.8
C=CSCBr.CC(C)(Br)CO>>CC(C)(Br)C(O)CCSCBr,-24.9 ± 0.8
C=CSCBr.CC(C)(Br)CO>>CC(Br)(CO)CCCSCBr,-22.0 ± 0.8
NC(N)C[SiH3]>>C=CN.N[SiH3],4.4 ± 0.3
NC(N)C[SiH3]>>N.N=CC[SiH3],12.3 ± 0.3
NC(N)C[SiH3]>>C=C(N)N.[SiH4],22.2 ± 0.3
NC(N)C[SiH3]>>N.N/C=C/[SiH3],11.4 ± 0.3
NC(N)C[SiH3]>>NC1C[SiH2]N1.[H][H],17.2 ± 0.3
NC(N)C[SiH3]>>C[SiH3].N[C]N,32.1 ± 0.4
NC(N)C[SiH3]>>C[SiH3].N=CN,7.5 ± 0.4
NC(N)C[SiH3]>>CC(N)(N)[SiH3],4.1 ± 0.3
COC(C)(CN)C(C)=S>>C=N.CO/C(C)=C(\C)S,25.0 ± 0.6
COC(C)(CN)C(C)=S>>C/C(S)=C(/C)CN.C=O,14.5 ± 0.6
COC(C)(CN)C(C)=S>>CO[C@@](C)(C=N)[C@@H](C)S,0.0 ± 0.6
COC(C)(CN)C(C)=S>>C=C(S)C(C)(CN)OC,5.3 ± 0.6
COC(C)(CN)C(C)=S>>CO[C@@]1(C)CNS[C@@H]1C,0.9 ± 0.6
CC(O)CC1=CC=C=N1>>C=C1C=CC=N1.CC=O,-49.8 ± 2.1
CC(O)CC1=CC=C=N1>>CC(O)/C=C1\C=CC=N1,-65.2 ± 2.1
NC1(O)CO[SiH2]SS1>>NC(=O)CO[SiH2]SS,-6.4 ± 0.6
NC1(O)CO[SiH2]SS1>>N=C(O)CO[SiH2]SS,6.0 ± 0.6
NC1(O)CO[SiH2]SS1>>N/C(O)=C\O[SiH2]SS,18.6 ± 0.6
NC1(O)CO[SiH2]SS1>>N[C@@]12CO[Si@@H](O1)SS2.[H][H],-1.1 ± 0.6
NC1(O)CO[SiH2]SS1>>O[C@@]12CO[Si@@H](N1)SS2.[H][H],12.2 ± 0.6
NC1(O)CO[SiH2]SS1>>N=C1CO[SiH2]SS1.O,15.8 ± 0.6
NC1(O)CO[SiH2]SS1>>N[C@@]1(O)CO[Si@@H](S)S1,-21.4 ± 0.6
O=C1CCONC1(F)F>>F.O=C1CCON=C1F,11.3 ± 0.6
O=C1CCONC1(F)F>>C=CC(=O)C(F)(F)NO,9.2 ± 0.6
O=C1CCONC1(F)F>>OC12CCON1C2(F)F,26.8 ± 0.6
O=C1CCONC1(F)F>>O=C1CC(O)NC1(F)F,-41.9 ± 0.6
COC[S+]=C=NCCN>>C=O.C[NH2+]CCN=C=S,-16.9 ± 0.6
COC[S+]=C=NCCN>>COCS[C]/N=C\C[NH3+],19.1 ± 0.6
COC[S+]=C=NCCN>>CC=[NH2+].COCSC#N,-12.3 ± 0.6
COC[S+]=C=NCCN>>C=O.C[S+]=C=NCCN,2.6 ± 0.6
COC[S+]=C=NCCN>>NCC/N=C1\COC[SH+]1,9.3 ± 0.6
COC[S+]=C=NCCN>>C=O.CN(C#[S+])CCN,2.5 ± 0.6
C=C(C)C(C)N(N)CN>>C=C(C)C(C)NN.C=N,20.4 ± 0.6
C=C(C)C(C)N(N)CN>>CC1(C)CC1N(N)CN,3.1 ± 0.6
C=C(N)[SiH2]C.S=CC1CNO1>>C[SiH2]C(=N)CSCC1CNO1,-26.6 ± 0.8
C=C1CP2NC12.C=CC(N)OCl>>N[C@@H](CCCC1=CP2N[C@H]12)OCl,-16.4 ± 0.8
C=CC(ON)C(C)C>>C/C=C/C(C)C.N=O,23.6 ± 0.6
C/C=C1\C(N=O)=CC1C>>CC=C=C(/C=C/C)N=O,1.6 ± 0.6
C/C=C1\C(N=O)=CC1C>>C/C=C1C(C)=CC/1=N/O,-19.2 ± 0.6
C/C=C1\C(N=O)=CC1C>>C/C=C1C(C)=CC/1=N\O,-20.8 ± 0.6
C/C=C1\C(N=O)=CC1C>>CCC1=C(C)C=C1N=O,23.5 ± 2.1